Calculated start, saddle point and product (gas phase, no zero-point energy; ±0.02 eV)

CS(=O)c1cccs1 → [CH2-][S+](O)c1cccs1 ([1,3] hydrogen shift)

Reactant (Å):
C 1.00 -2.11 -0.41
C 0.76 -0.85 -1.03
C 0.45 0.11 -0.11
S 0.47 -0.49 1.50
C 0.87 -2.06 0.94
S 0.13 1.81 -0.50
C -1.59 1.83 -0.00
O 0.85 2.66 0.48
H 1.26 -3.01 -0.95
H 0.83 -0.66 -2.09
H 1.01 -2.85 1.66
H -1.65 1.58 1.06
H -2.15 1.12 -0.60
H -1.95 2.85 -0.17

Transition state (Å), 2.19 eV above it:
C 1.00 -2.11 -0.55
C 0.77 -0.82 -1.11
C 0.43 0.09 -0.15
S 0.41 -0.58 1.43
C 0.85 -2.12 0.81
S 0.02 1.77 -0.44
C -1.66 1.83 0.05
O 0.43 2.52 0.89
H 1.28 -2.97 -1.13
H 0.85 -0.58 -2.16
H 0.99 -2.94 1.48
H -0.73 2.42 1.14
H -2.15 0.86 0.05
H -2.20 2.56 -0.55

Product (Å), at 1.20 eV:
C 0.91 -2.08 -0.36
C 0.35 -0.87 -0.84
C 0.33 0.11 0.12
S 1.01 -0.42 1.60
C 1.32 -1.97 0.94
S -0.18 1.77 -0.15
C -1.49 1.60 -1.07
O -0.38 1.98 1.57
H 1.00 -2.98 -0.94
H -0.03 -0.71 -1.84
H 1.76 -2.73 1.56
H -0.33 2.93 1.71
H -2.19 0.80 -0.92
H -1.78 2.49 -1.62

Changing bonds at start, saddle and product (Å; atoms numbered as listed): C7–H12 1.09, 1.55, 3.30; O8–H12 2.78, 1.19, 0.96


C/C=C(C=C(C)C)/C(O)=C\O → CC/C(C=C(C)C)=C(/O)C=O ([1,5] hydrogen shift)

Reactant (Å):
C -1.84 1.03 1.24
C -1.72 -0.08 0.25
C -0.71 -0.26 -0.62
C 0.47 0.62 -0.73
C 1.34 0.93 0.23
C 2.51 1.83 -0.04
C 1.28 0.38 1.63
C -0.75 -1.39 -1.57
O -0.49 -1.00 -2.87
C -0.95 -2.67 -1.24
O -1.14 -3.15 0.03
H -1.11 1.81 1.05
H -1.71 0.67 2.26
H -2.84 1.47 1.19
H -2.56 -0.77 0.20
H 0.65 1.01 -1.73
H 2.50 2.69 0.64
H 3.45 1.30 0.12
H 2.49 2.21 -1.06
H 0.54 -0.41 1.73
H 2.26 -0.02 1.91
H 1.04 1.17 2.34
H -0.32 -1.78 -3.40
H -0.94 -3.46 -1.97
H -1.10 -2.40 0.63

Transition state (Å), 1.19 eV above it:
C -1.74 0.76 1.42
C -1.74 -0.28 0.32
C -0.73 -0.31 -0.68
C 0.33 0.72 -0.81
C 1.28 1.00 0.08
C 2.29 2.08 -0.18
C 1.46 0.25 1.36
C -0.63 -1.43 -1.51
O 0.25 -1.37 -2.57
C -1.05 -2.65 -0.99
O -1.84 -2.77 0.01
H -1.29 1.70 1.09
H -1.18 0.43 2.30
H -2.75 0.96 1.75
H -2.73 -0.49 -0.07
H 0.33 1.25 -1.76
H 2.27 2.83 0.61
H 3.30 1.66 -0.20
H 2.11 2.57 -1.13
H 0.78 -0.59 1.45
H 2.48 -0.12 1.43
H 1.30 0.91 2.22
H 0.17 -2.18 -3.08
H -0.57 -3.56 -1.37
H -1.76 -1.63 0.54

Product (Å), at -0.30 eV:
C -1.88 0.76 1.08
C -1.42 -0.63 0.63
C -0.45 -0.57 -0.52
C 0.67 0.38 -0.56
C 1.46 0.82 0.44
C 2.52 1.84 0.16
C 1.42 0.36 1.87
C -0.63 -1.33 -1.64
O 0.27 -1.20 -2.67
C -1.70 -2.30 -1.91
O -2.53 -2.75 -1.15
H -2.34 1.29 0.25
H -1.06 1.36 1.45
H -2.62 0.66 1.87
H -2.28 -1.22 0.33
H 0.90 0.75 -1.55
H 2.37 2.73 0.77
H 3.51 1.45 0.42
H 2.53 2.13 -0.89
H 0.76 -0.48 2.03
H 2.42 0.07 2.18
H 1.11 1.18 2.53
H -0.00 -1.76 -3.40
H -1.69 -2.65 -2.97
H -0.98 -1.16 1.47

Changing bonds at start, saddle and product (Å; atoms numbered as listed): O11–H25 0.96, 1.26, 3.43; C2–H25 2.43, 1.37, 1.09